Isomers by computed energy, kcal/mol (gas phase, no zero-point energy; best shapes found; ±0.6 kcal/mol)

| isomer | energy |
|---|---|
| CC(CO)Oc1ccccc1 | 0 |
| C[C@@H]1OC2=CCC=C[C@@H]2[C@@H]1O | 15 |
| OC[C@@H]1C[C@H]2C=CCC=C2O1 | 18 |

| isomer | energy |
|---|---|
| CCC1CP(NC=O)O1 | 0 |
| CCC1CP(/N=C/O)O1 | 9 |
| CCC(O)C/P=N/C=O | 24 |

| isomer | energy |
|---|---|
| CCCC1SNCC1=O | 0 |
| CCCC(=S)C(=O)CN | 3 |
| CCCC1SNC=C1O | 11 |
| CCC[C@@H]1SN2C[C@@]12O | 34 |

| isomer | energy |
|---|---|
| COC[SiH](O)O[SiH3] | 0 |
| COC[Si](O)(O)[SiH3] | 28 |
| COC[SiH]([SiH3])OO | 138 |

| isomer | energy |
|---|---|
| CCC(C)(C=O)OC | 0 |
| C=C(O)C(CC)OC | 4 |
| CC[C@@]1(OC)C[C@@H]1O | 18 |

| isomer | energy |
|---|---|
| CC(O)C(=O)OCN(C)C | 0 |
| CCN(C)OC(=O)C(C)O | 29 |
| CCN(C)O/C(O)=C(/C)O | 55 |
| CCN(C)O[C@@]1(O)O[C@@H]1C | 55 |